Calculated reactions, lowest barriers found (gas phase, electronic energies; products apart)

Start: C=C(C)C(CCl)(OC)OC

| product | reaction energy (kJ/mol) | barrier (kJ/mol) | kind |
|---|---|---|---|
| C=O.COC(CCl)=C(C)C | +51 ± 3 | 190 ± 3 | loss of formaldehyde |
| COC/C(C)=C(/CCl)OC | +21 ± 3 | 270 ± 3 | [1,3] shift of a group |
| C=C(C)/C(=C/Cl)OC.CO | +72 ± 3 | 284 ± 3 | loss of methanol |
| C=C(C)C(=O)CCl.COC | +23 ± 3 | 328 ± 3 |  |
| C=C(C)C(CCl)OC.C=O | +53 ± 3 | 333 ± 9 | loss of formaldehyde |
| CCC(C)(OC)C(=O)CCl | -77 ± 3 | 358 ± 3 |  |
| CO[C@@]1(CCl)OCC[C@@H]1C | -103 ± 3 | 433 ± 3 |  |